[1,5] hydrogen shift: 4 computed examples (gas phase, electronic energies; closed-shell steps only; from a machine-learned potential, ±0.02 eV)

(barrier, reaction energy; eV)
- O/N=C(/O)C=S → O=N/C(O)=C\S: 0.79, 0.42
- O=C/C=C\C=C/C(F)F → O=C=C/C=C\CC(F)F: 1.46, -0.16
- C=C/C=C/C=C\C=O → C=CC=C=C/C=C\O: 1.77, 0.89
- CC/C(=C/C(C)=O)CBr → C/C=C(\C=C(\C)O)CBr: 2.66, 0.32